Calculated relative energies of isomers, eV (electronic energies, gas phase; best shapes found; machine-learned potential, ±0.03 eV)

isomer,energy
CC1=NCC(C)N1,0.00
C/C=N/C(C)=N\C,0.89
C=CN/C(C)=N\C,1.03
C=N/C(C)=N\CC,1.09

isomer,energy
CC(CN)CC(N)=O,0.00
C[C@H]1CN[C@@](N)(O)C1,0.35
CC(CN)CC(=N)O,0.50

isomer,energy
OCC(O)Cc1ccc(F)cc1,0.00
OC[C@H]1CC2=CC=C(F)C[C@@H]2O1,1.08
OC[C@H]1C[C@]2(C=CC(F)=CC2)O1,1.79

isomer,energy
CCB(N=C=O)C(C)CC,0.00
CCB(C)C1CCC(=O)N1,0.77
CCB(C)C(CC)N=C=O,1.27
CC[C@H]1N=C(O)[C@H](C)B1C,1.28
CCB1C(CC)N1C(C)=O,1.44